Computed reactions and their energies (electronic energies, gas phase; reactants and products apart; closed-shell steps only; machine-learned potential)

reactant: [CH:1]#[N:2].[NH2:3][NH2:4]
product: [CH2:1]=[NH:2].[NH:3]=[NH:4]
bonds: broken N3-H5, N4-H6; formed C1-H5, N2-H6
reaction energy: 0.68 ± 0.01 eV

reactant: N[NH2:3].[CH:1]#[N:2]
product: N[NH:3][CH:1]=[NH:2]
bonds: broken N3-H4; formed C1-N3, N2-H4
reaction energy: -0.81 ± 0.01 eV

reactant: N#[CH:1].N[NH2:2]
product: N#[C:1][NH:2]N.[H:3][H:4]
bonds: broken C1-H3, N2-H4; formed C1-N2, H3-H4
reaction energy: 0.60 ± 0.01 eV

* * *

reactant: Br[C:1]#[N:2].N[NH2:3]
product: N[NH:3][C:1](Br)=[NH:2]
bonds: broken N3-H4; formed C1-N3, N2-H4
reaction energy: -1.26 ± 0.02 eV

* * *

reactant: FC(F)(F)O[C:1]#[N:2].N[NH2:3]
product: N[NH:3][C:1](OC(F)(F)F)=[NH:2]
bonds: broken N3-H4; formed C1-N3, N2-H4
reaction energy: -1.63 ± 0.03 eV

* * *

reactant: N[NH2:3].c1ccc(O[C:1]#[N:2])cc1
product: N[NH:3][C:1](Oc1ccccc1)=[NH:2]
bonds: broken N3-H4; formed C1-N3, N2-H4
reaction energy: -1.32 ± 0.03 eV

reactant: N#CO[c:1]1cc[cH:2]cc1.N[NH2:3]
product: N#CO[C:1]1([NH:3]N)C=C[CH2:2]C=C1
bonds: broken N3-H4; formed C1-N3, C2-H4
reaction energy: 0.19 ± 0.03 eV

reactant: N#CO[c:1]1cccc[cH:2]1.N[NH2:3]
product: N#CO[C:1]1([NH:3]N)C=CC=C[CH2:2]1
bonds: broken N3-H4; formed C1-N3, C2-H4
reaction energy: 0.23 ± 0.03 eV

reactant: N#COc1ccc[cH:1][cH:2]1.N[NH2:3]
product: N#COC1=CC=C[CH2:1][CH:2]1[NH:3]N
bonds: broken N3-H4; formed C1-H4, C2-N3
reaction energy: 0.57 ± 0.03 eV

reactant: N#COc1cc[cH:2][cH:1]c1.N[NH2:3]
product: N#COC1=C[CH:1]([NH:3]N)[CH2:2]C=C1
bonds: broken N3-H4; formed C1-N3, C2-H4
reaction energy: 0.59 ± 0.03 eV

reactant: N#COc1cc[cH:2][cH:1]c1.N[NH2:3]
product: N#COC1=C[CH2:1][CH:2]([NH:3]N)C=C1
bonds: broken N3-H4; formed C1-H4, C2-N3
reaction energy: 0.58 ± 0.03 eV

* * *

reactant: CC[C:1]#[N:2].N[NH2:3]
product: CC[C:1](=[NH:2])[NH:3]N
bonds: broken N3-H4; formed C1-N3, N2-H4
reaction energy: -0.64 ± 0.02 eV

* * *

reactant: N#C[CH:1]=[O:2].N[NH2:3]
product: N#C[CH:1]([OH:2])[NH:3]N
bonds: broken N3-H4; formed C1-N3, O2-H4
reaction energy: -0.95 ± 0.02 eV

reactant: N[NH2:5].[C:1](#[N:2])[CH:3]=[O:4]
product: N[NH:5][C:1]1=[N:2][CH:3]1[OH:4]
bonds: broken N5-H6; formed C1-N5, N2-C3, O4-H6
reaction energy: 0.23 ± 0.02 eV

reactant: N[NH2:3].O=C[C:1]#[N:2]
product: N[NH:3][C:1](C=O)=[NH:2]
bonds: broken N3-H4; formed C1-N3, N2-H4
reaction energy: -1.12 ± 0.02 eV

reactant: C(C=[O:2])#[N:1].N[NH2:3]
product: N[NH:3][N:1]=C=C[OH:2]
bonds: broken N3-H4; formed N1-N3, O2-H4
reaction energy: 1.19 ± 0.02 eV

reactant: N#C[CH:1]=O.N[NH2:2]
product: N#C[C:1](=O)[NH:2]N.[H:3][H:4]
bonds: broken C1-H3, N2-H4; formed C1-N2, H3-H4
reaction energy: -0.44 ± 0.02 eV